Isomers by computed energy, kcal/mol (gas phase, electronic energies; best shapes found)

isomer,energy
CCC1(F)CSSN1,0.0
CC/C(F)=N/SCS,12.7 ± 2.1
CCC(F)(CS)N=S,33.1 ± 2.1

isomer,energy
O[SiH](O)CCCl,0.0
CC[Cl+][SiH]([O-])O,31.4 ± 0.4
[O-][SiH]([OH2+])CCCl,47.9 ± 0.4

isomer,energy
CO[Si@H](C)C[C@H](SC)C(C)=O,0.0
CO[SiH](C)C/C(SC)=C(/C)O,5.9 ± 0.8
C=C(O)[C@H](C[Si@@H](C)OC)SC,11.6 ± 0.8

isomer,energy
CSCOCC=N,0.0
CS[C@H]1OC[C@H]1N,1.0 ± 0.5
COCC(N)C=S,2.1 ± 0.5
CS[C@H]1O[CH-][C@H]1[NH3+],74.1 ± 0.5

isomer,energy
CC(=O)C1(C)[BH2-][N+]1(C)C,0.0
BC(C)(C(C)=O)N(C)C,19.0 ± 0.6
BCC(C)(C=O)N(C)C,20.7 ± 0.6
C[BH2-]C(=O)C(C)=[N+](C)C,30.4 ± 0.6
C[BH2-]C(C)(C#[O+])N(C)C,35.1 ± 0.6

isomer,energy
CC(=O)CNC(=O)CN,0.0
CC1(O)CN=C(CN)O1,9.0 ± 0.6
C=C(O)CNC(=O)CN,11.1 ± 0.6
C/C(O)=C\NC(=O)CN,11.2 ± 0.6
CC(=O)CN/C(O)=C\N,26.0 ± 0.6
CC1(O)CN1C(=O)CN,31.1 ± 0.6

isomer,energy
BSC=C=C(N)C(F)(F)Cl,0.0
N/C(=C1\C2[BH2-][S+]12)C(F)(F)Cl,7.0 ± 0.7
[NH2+]=C(C1=C[BH2-]S1)C(F)(F)Cl,8.0 ± 0.7

isomer,energy
CC1=NC(=O)OC1=N,0.0
[C-]#[N+]C(=O)OC(C)=N,34.0 ± 0.6
Cc1[nH+][c-]nc(=O)o1,52.8 ± 0.6

isomer,energy
CNC(=O)C(N)Br,0.0
COC(=N)C(N)Br,18.6 ± 0.5
CN/C(O)=C(\N)Br,24.8 ± 0.5

isomer,energy
COC(Cl)/C(F)=C/C=C\C=O,0.0
C=C/C(C=O)=C(\F)C(Cl)OC,4.3 ± 0.8
CO[C@H](Cl)/C(F)=C1/C=C[C@@H]1O,21.3 ± 0.8
COC(Cl)C(F)=C=C/C=C/O,26.1 ± 0.8